Calculated reactions, lowest barriers found (electronic energies, gas phase; products apart, ions in contact)

product, barrier, reaction energy (kcal/mol)

# CC(Cl)N(C)P
C=CN(C)P.Cl	29.2 ± 0.5	19.0 ± 0.4  (loss of hydrogen chloride)
C/C=N\C.PCl	33.0 ± 0.4	14.3 ± 0.4
C=C[NH+](C)P.[Cl-]	76.2 ± 0.4	36.9 ± 0.4  (loss of chloride)
C/C=N/P.CCl	79.8 ± 0.5	19.9 ± 0.4  (loss of chloromethane)
C[C-](Cl)[NH+](C)P	87.4 ± 0.4	63.1 ± 0.4  ([1,2] hydrogen shift)

# O=C1C=CO1
O=C=CC=O	2.6 ± 0.2	-16.3 ± 0.2  (ring opening)
C#C.O=C=O	44.8 ± 0.3	-14.0 ± 0.2  (retro-[2+2] cycloaddition)